Lowest calculated barriers found (gas phase, no zero-point energy; reactants and products apart)

Reactant: [N-]=[N+]=NC(=O)CCl.c1ccoc1
Product: O=C(CCl)N1N=N[C@@H]2OC=C[C@@H]21
Barrier: 27 ± 1 kcal/mol
Reaction energy: -14 ± 1 kcal/mol

Reactant: [N-]=[N+]=NC(=O)CCl.c1ccoc1
Product: O=C(CCl)N1N=N[C@@H]2C=CO[C@@H]21
Barrier: 27 ± 1 kcal/mol
Reaction energy: -16 ± 1 kcal/mol

Reactant: [N-]=[N+]=NC(=O)CCl.c1ccoc1
Product: [N-]=[N+]1N=C(CCl)O[C@@H]2OC=C[C@@H]21
Barrier: 50 ± 1 kcal/mol
Reaction energy: +31 ± 1 kcal/mol

Reactant: [N-]=[N+]=NC(=O)CCl.c1ccoc1
Product: N#N.O=C(CCl)N1[C@@H]2C=CO[C@@H]21
Barrier: 56 ± 2 kcal/mol
Reaction energy: -39 ± 1 kcal/mol

Reactant: [N-]=[N+]=NC(=O)CCl.c1ccoc1
Product: N=[N+](/N=C(\[O-])CCl)c1ccoc1
Barrier: 62 ± 1 kcal/mol
Reaction energy: +5 ± 1 kcal/mol